Easiest reactions found, calculated (gas phase, no zero-point energy; reactants and products apart; from a machine-learned potential, ±2 kJ/mol)

**CC[C@](N)(O)[C@@H](C)N**
→ CCC(=O)C(C)N.N: barrier 154 kJ/mol   ΔE = 36 kJ/mol
→ CCC(=N)C(C)N.O: barrier 240 kJ/mol   ΔE = 58 kJ/mol
→ CC.CC(N)C(=N)O: barrier 404 kJ/mol   ΔE = 39 kJ/mol

**N#CC1=NNS1.OC#CCPO**
→ N=C=C(N=N)SC(=C=O)CPO: barrier 46 kJ/mol   ΔE = -139 kJ/mol
→ N#CC1(/C(=C/O)CPO)N=NS1: barrier 141 kJ/mol   ΔE = -203 kJ/mol